Isomers by computed energy, eV (gas phase, electronic energies; best shapes found; machine-learned potential, ±0.03 eV)

O=NOCNBC(=S)Cl  0.00
CN(BC(=S)Cl)ON=O  1.56
ClC1=[S+]N2OCN([BH2-]1)O2  3.86
S=C(Cl)[BH2-][N+]12CON1O2  4.79